Calculated reaction energies (gas phase, no zero-point energy; products apart, ions in contact; closed-shell steps only)

**O=C1NC(=O)[C@@H](CF)[C@@H]1Br**

| product | reaction energy (kcal/mol) |
|---|---|
| O=C1N=C(O)[C@@H](Br)[C@@H]1CF | 15.6 ± 0.7 |
| O=C=NC(=O)C(CF)CBr | 15.9 ± 0.7 |
| O=C=NC(=O)C(Br)CCF | 17.6 ± 0.7 |

**O=C1NC(=O)[C@@H](C(F)(F)F)[C@@H]1CF**

| product | reaction energy (kcal/mol) |
|---|---|
| O=C1N=C(O)[C@@H](C(F)(F)F)[C@@H]1CF | 16.0 ± 0.9 |
| C=C1C(=O)NC(=O)C1C(F)(F)F.F | 12.1 ± 0.9 |
| F.O=C1NC(=O)C(CF)C1=C(F)F | 28.9 ± 0.9 |
| O=C1NC(O)=C(CF)C1C(F)(F)F | 21.9 ± 0.9 |
| O=C1NC(O)=C(C(F)(F)F)C1CF | 19.6 ± 0.9 |
| NC(=O)C(CF)C(=C=O)C(F)(F)F | 32.8 ± 0.9 |
| O=C1C[C@@H](F)[C@H](C(F)(F)F)C(=O)N1 | -0.1 ± 0.9 |
| O=C1NC(=O)C(F)(F)[C@@H](F)[C@@H]1CF | 19.5 ± 0.9 |

**ON1C[C@@H](S)[C@H]1F**

| product | reaction energy (kcal/mol) |
|---|---|
| C=CS.O/N=C\F | 12.2 ± 0.5 |
| C=NC(F)C=[SH+].[OH-] | 52.6 ± 2.1 |
| FC1=NCC1S.O | -21.7 ± 0.5 |
| F[C@H]1N=C[C@H]1S.O | -16.5 ± 0.5 |

**CC(C)[C@@](O)(Cl)[Si@H](C#N)CO**

| product | reaction energy (kcal/mol) |
|---|---|
| CC(C)[C@](O)(C#N)[Si@@H](Cl)CO | -19.5 ± 0.8 |
| CC(C)=C(O)[SiH](C#N)CO.Cl | 13.7 ± 0.8 |
| CC(C)/C(O)=[Si](/C#N)CO.Cl | 39.2 ± 0.8 |
| CC(C)[C@@](O)(Cl)[Si@H]1CO1.[C-]#[NH+] | 41.4 ± 0.8 |